Ring closure (ring of 6), calculated barrier and reaction energy (gas phase, electronic energies; machine-learned potential, ±0.7 kcal/mol)

(barrier, reaction energy; kcal/mol)
C=C(CC)C(N)=C=C=C=N>>CCC1=C(N)C#CC(=N)C1  34  4
C=C/C(N)=N\CN=C>>C=[N+]1CC=C(N)[N-]C1  32  27
C=C(C)C(O)=C=C=CC>>CC1=C(O)C#CC(C)C1  45  18
CC(=C=O)OC1CNO1>>CC1=C([O-])[NH+]2CC(O1)O2  10  8
C=C(N)C1=C(C=C=O)CN1>>NC1=C2NCC2=CC(=O)C1  11  -22
O=CC/[O+]=C1/C=CC=CC1[N+](=O)[O-]>>O=CCOC1=C[C@H]2C=C[C@@H]1[N+](=O)O2  20  18